[1,2] shift of a group, calculated reaction energy (gas phase, no zero-point energy; closed-shell steps only; machine-learned potential)

(reaction energy; kcal/mol)
FC#CC1(Cl)CC1>>F[C]C1=C(Cl)CC1  17.1 ± 0.5
CNSC(C)(C)N>>C[NH+]([S-])C(C)(C)N  11.0 ± 0.5
CC1(C)CC(=O)CNO1>>CC1(C)CC(=O)C[NH+]1[O-]  13.7 ± 0.6
CC1ONCNC1(C)C>>CC1[NH+]([O-])CNC1(C)C  15.5 ± 0.6
O=C(OCc1ccccc1)OC[N+](=O)[O-]>>O=NOCOC(=O)OCc1ccccc1  -1.8 ± 1.1
CCC(C)P(CO)CO>>C=P(O)(CO)C(C)CC  -4.6 ± 0.6